Isomers, calculated energies in kcal/mol (electronic energies, gas phase; best shapes found; from a machine-learned potential, ±0.6 kcal/mol)

| isomer | energy |
|---|---|
| CN1C(=N)CSCC1O | 0.0 |
| CN1C(N)=CSCC1O | 7.8 |
| C/N=C(\N)CSCC=O | 8.8 |
| CNC(=N)CSCC=O | 10.3 |
| CNC(O)CSCC#N | 11.3 |
| CSCC(O)N(C)C#N | 16.6 |
| C/N=C(\N)CS/C=C/O | 18.1 |
| C[NH+]1C([NH-])=CSCC1O | 43.4 |

| isomer | energy |
|---|---|
| C[C@H]1CC(=O)[C@@H](C)CN1 | 0.0 |
| C[C@H]1C=C(O)[C@@H](C)CN1 | 9.3 |
| C=NC(C)C/C(O)=C/C | 22.0 |
| CCCNC(C)C=C=O | 25.5 |
| C[C@H]1C=C([O-])[C@@H](C)C[NH2+]1 | 43.5 |

| isomer | energy |
|---|---|
| FC(F)(CC=S)C(=S)NP | 0.0 |
| FC1=C(NP)SSC(F)C1 | 2.3 |
| FSC1CC(F)=C(NP)S1 | 18.3 |
| FSC(S)CC(F)=C=NP | 46.7 |

| isomer | energy |
|---|---|
| C[C@]12CC[C@H](CO1)S2 | 0.0 |
| CC1=CCC(CO)S1 | 3.6 |
| C=C1CCC(CO)S1 | 6.3 |
| CC1=CCC(S)CO1 | 7.8 |
| CC1(S)CCC=CO1 | 7.8 |
| CC1(S)CC=CCO1 | 11.5 |
| C=C1CCC(S)CO1 | 13.0 |
| C[C-]1CCC(C=O)[SH+]1 | 61.7 |

| isomer | energy |
|---|---|
| C=C(C)[C@]1(C)OC[C@@H](C)O1 | 0.0 |
| C=C1C[C@H](C)O[C@@]1(C)OC | 2.8 |
| CO/C(C)=C(/C)CCC=O | 11.5 |
| CO/C(C)=C(\C)CCC=O | 12.1 |
| C=COC(C)(OC)C(=C)C | 22.0 |
| CO[C@]1(C)O[C@H]2CC[C@]21C | 25.0 |

| isomer | energy |
|---|---|
| O=C/C=C(\O)[SiH3] | 0.0 |
| O=C([SiH3])/C=C\O | 2.1 |
| O=CCC(=O)[SiH3] | 7.4 |
| OC/C=C1/O[SiH2]1 | 16.3 |
| OC=C=C(O)[SiH3] | 34.1 |